Computed reactions and their energies (electronic energies, gas phase; products apart; ±2 kJ/mol)

Start: C[C@@H](Cl)[C@@H](Br)OCO
1. Br.C/C(Cl)=C/OCO; ΔE = 100 kJ/mol
2. CC(Cl)C=O.OCBr; ΔE = 58 kJ/mol
3. C=O.C[C@@H](Cl)[C@H](O)Br; ΔE = 67 kJ/mol
4. C=CC(Br)OCO.Cl; ΔE = 88 kJ/mol
5. C/C=C(\Br)OCO.Cl; ΔE = 95 kJ/mol
6. C[C@H](OCO)[C@@H](Cl)Br; ΔE = 25 kJ/mol
7. CC(Cl)CBr.O=CO; ΔE = -39 kJ/mol